Calculated reaction path (gas phase, electronic energies; ±3 kJ/mol)

O=N[O-].O=[N+]([O-])CO[N+](=O)[O-] → O=NO.O=[N+]([O-])OC=[N+]([O-])[O-] (hydrogen transfer between molecules)

13
reactant, positions in Å
C 0.26 0.07 0.02
O -0.47 -0.62 -0.96
N -0.46 0.02 -2.22
O 0.11 1.07 -2.31
O -1.06 -0.60 -3.05
N 1.73 -0.04 -0.25
O 2.44 0.70 0.42
O 2.12 -0.86 -1.06
H 0.02 -0.42 0.99
H 0.03 1.13 0.05
O -0.69 -0.86 2.53
N -1.55 0.08 2.48
O -2.33 0.16 3.43

13
transition state, 25 kJ/mol above the reactant
C 0.21 0.19 -0.03
O -0.51 -0.50 -1.00
N -0.34 -0.01 -2.34
O 0.33 0.99 -2.49
O -0.92 -0.66 -3.16
N 1.64 -0.02 -0.17
O 2.37 0.73 0.48
O 2.05 -0.95 -0.86
H -0.25 -0.35 1.26
H 0.04 1.26 -0.05
O -0.65 -0.74 2.27
N -1.64 0.09 2.56
O -2.21 -0.18 3.59

13
product, 23 kJ/mol relative to the reactant
C 0.24 0.22 -0.09
O -0.50 -0.47 -1.01
N -0.32 0.01 -2.41
O 0.35 0.99 -2.57
O -0.91 -0.66 -3.22
N 1.65 -0.00 -0.21
O 2.39 0.75 0.44
O 2.07 -0.94 -0.89
H -0.30 -0.41 1.44
H 0.05 1.28 -0.03
O -0.67 -0.76 2.34
N -1.69 0.07 2.62
O -2.23 -0.22 3.65

Bond lengths, start to saddle to product (Å; atoms in order): C1-H9 1.12, 1.47, 1.74; H9-O11 1.75, 1.16, 1.04